Isomers by computed energy, kcal/mol (electronic energies, gas phase; best shapes found; ±0.6 kcal/mol)

| isomer | energy |
|---|---|
| CC#C/C(Cl)=C\CC | 0.0 |
| CC=C=C(Cl)/C=C/C | 0.5 |
| C=CC1C(Cl)=C1CC | 22.0 |